Lowest calculated barriers found (electronic energies, gas phase; products apart; closed-shell steps only; machine-learned potential, ±0.6 kcal/mol)

Reactions of N[C@H]1NN[C@H]2CCC=C12
  N=CC1=CCCC1NN   energy change 6.5 kcal/mol, barrier 56.7 kcal/mol
  C1=NNC2CCC=C12.N   energy change 2.9 kcal/mol, barrier 63.6 kcal/mol
  N/C=N\NC1C=CCC1   energy change -2.8 kcal/mol, barrier 73.7 kcal/mol
  N/C=N/NC1C=CCC1   energy change 0.0 kcal/mol, barrier 84.7 kcal/mol

Reactions of O[C@@]1(CCS)C[C@@H](Cl)C1
  CC(Cl)CC(=O)CCS   energy change -16.5 kcal/mol, barrier 50.8 kcal/mol
  Cl.OC1(CCS)C=CC1   energy change 24.7 kcal/mol, barrier 62.8 kcal/mol
  O.SCCC1=CC(Cl)C1   energy change 18.8 kcal/mol, barrier 72.3 kcal/mol
  O.SCC=C1CC(Cl)C1   energy change 16.6 kcal/mol, barrier 73.4 kcal/mol